Calculated reactions (gas phase, no zero-point energy; reactants and products apart; closed-shell steps only; from a machine-learned potential)

FC(/N=[CH:2]\F)=[CH2:1]>>FC1=N[CH:2](F)[CH2:1]1
formed C1–C2
barrier 45.9 ± 0.5 kcal/mol, ΔE = 2.2 ± 0.4 kcal/mol

C=C(F)/N=[CH:1]\[F:2]>>C=C(F)[N+]#[C-:1].[FH:2]
broken C1–F2, C1–H3; formed F2–H3
barrier 59.0 ± 0.4 kcal/mol, ΔE = 20.7 ± 0.4 kcal/mol

C=[C:1](/N=[CH:3]\F)[F:2]>>C=[C:1]=N[CH:3](F)[F:2]
broken C1–F2; formed F2–C3
barrier 64.2 ± 0.4 kcal/mol, ΔE = 5.0 ± 0.4 kcal/mol

F/C=N\[C:2](=[CH2:1])[F:3]>>F/C=N\[C:2]#[CH:1].[FH:3]
broken C1–H4, C2–F3; formed F3–H4
barrier 75.6 ± 0.4 kcal/mol, ΔE = 31.4 ± 0.4 kcal/mol

C=[C:1](F)/[N:2]=[CH:3]\[F:4]>>C=[C:1](F)[F:4].[N:2]#[CH:3]
broken C1–N2, C3–F4; formed C1–F4
barrier 86.9 ± 0.4 kcal/mol, ΔE = 9.9 ± 0.4 kcal/mol


C=C1C[CH:1]1[SH+][BH2-][C:2]#[CH:3]>>C=C1C[C:1]12[SH+][BH2-][C:2]2=[CH2:3]
broken C1–H4; formed C1–C2, H4–C3
barrier 77.5 ± 0.6 kcal/mol, ΔE = -12.6 ± 0.6 kcal/mol


CC(=O)[C:1]1(N=O)[CH2:2][N:3]1N=S>>CC(=O)[C:1](N=O)=[CH2:2].[S-][N+]#[N:3]
broken C1–N3, C2–N3
barrier 10.5 ± 2.1 kcal/mol, ΔE = -40.8 ± 0.7 kcal/mol


C1=C2O[NH:2]C2=[CH:1]C1.C[C:3]1=[N:4]OC1O>>C[C@H:3]1[C@@H](O)O[N:4]1[C@@H:1]1CC=C2O[N:2]=C21
broken N2–H5; formed C1–N4, H5–C3
barrier 34.4 ± 0.9 kcal/mol, ΔE = -19.1 ± 0.9 kcal/mol

C1=C2NO[C:1]2=[CH:2]C1.CC1=[N:3]O[CH:4]1O>>CC1=[C:4](O)O[N:3]1[C:1]12ONC1=CC[CH2:2]2
broken C4–H5; formed C1–N3, C2–H5
barrier 37.4 ± 1.0 kcal/mol, ΔE = -15.7 ± 0.9 kcal/mol